Easiest reactions found, calculated (electronic energies, gas phase; relative to separate molecules; ±0.04 eV)

reaction, reaction energy, barrier (eV)
O=CCC(O)O.O[C@@]12C[C@@]1(Br)P2 -> OC(O)CCOP1[C@]2(O)C[C@@]12Br | -1.20 | 1.68
C/N=C/C1=CC1.C=C(C=O)NP -> C=C(C=O)NPC1C/C1=C/NC | -1.60 | 1.57
C/N=C/C1=CC1.C=C(C=O)NP -> C=C(NP)C(=O)N(C)C=C1CC1 | -1.81 | 1.82